Computed reactions and their energies (electronic energies, gas phase; relative to separate molecules; products apart, ions in contact; closed-shell steps only)

product, reaction energy (kcal/mol)

Reactions of CC1=C2SNC2=CO1.FC(Cl)C#CBr
CC12OC(C(C(F)Cl)=C1Br)C13N[S+]1[C-]23	-38.4 ± 1.0
CC1=C2S3=N[C@]23[C@@H](/C(=C/Br)[C@@H](F)Cl)O1	-45.7 ± 1.0


Reactions of CC[Cl+]CO
C=[OH+].CCCl	0.1 ± 0.3
CC[OH+]CCl	-2.6 ± 0.3
[H][H].[OH+]=CCCCl	16.8 ± 0.3
CC1C[Cl+]1.O	-1.4 ± 0.3


Reactions of NC1CN=CCNC1=O
NC1CN=CCN=C1O	11.8 ± 0.6
O=C1NC[C@H]2NC[C@@H]1N2	-10.5 ± 0.6
C=NCCNC(=O)C=N	10.3 ± 0.6
N[C@H]1[C@@H]2N=CCN[C@]12O	31.1 ± 0.6
N[C@H]1CN[C@H]2CN2C1=O	19.1 ± 0.6


Reactions of CCN1OCC(C)=C1NC
CC/N=C(\NC)C1(C)CO1	-21.7 ± 0.7
C/C=N/C(NC)=C(/C)CO	-27.1 ± 0.7


Reactions of CC(ON)P(C#N)CCl
C=CON.N=C=PCCl	48.5 ± 0.6
CC=O.N#CP(N)CCl	-36.4 ± 0.6
CC(O[NH3+])=P(=C=[N-])CCl	58.0 ± 0.6
C=P(Cl)(C#N)C(C)ON	13.7 ± 0.6
CC1ONC(=N)P1CCl	1.4 ± 0.6


Reactions of CCCO/C=C/O
C=CC.O=CCO	4.8 ± 0.3
CCCOCC=O	-8.2 ± 0.3
C#COCCC.O	31.7 ± 0.3


Reactions of C/N=C1/CC2CN=NN12
C/N=C1/CC2CN12.N#N	-29.9 ± 0.6
C/N=C/CC1C=NN=N1	-7.5 ± 0.6
CN=C=CC1CNN=N1	4.9 ± 0.6
C=NC1=[N+]2N[N-]CC2C1	55.2 ± 2.2
C=NC1=NC(CN=N)C1	10.2 ± 0.6


Reactions of O=C1OCCS1.OC1=NNCC1
O=C(OCCS)N1CCC(O)=N1	-11.7 ± 0.8
O[C@@]1([C@@]2(O)CCN=N2)OCCS1	4.0 ± 0.8
O=C(OC1=NNCC1)SCCO	2.5 ± 0.8